Calculated reactions (gas phase, electronic energies; relative to separate molecules; closed-shell steps only; machine-learned potential)

Reactions of O/C=C\C(F)F.O=CO
  O=CCC(F)F.O=CO   barrier 66 ± 3 kJ/mol
  O=CC(C(O)O)C(F)F   barrier 112 ± 3 kJ/mol  (addition)
  O=COC(O)CC(F)F   barrier 121 ± 3 kJ/mol  (addition)
  O=C/C=C/F.OC(O)F   barrier 148 ± 3 kJ/mol
  OC(O)O/C=C\C(F)F   barrier 171 ± 3 kJ/mol  (addition)
  OC(O)C(O)C=C(F)F   barrier 226 ± 3 kJ/mol  (addition)


Reactions of CS(=O)/C=C/O.Nc1ccccc1
  CS(=O)C1C(O)C2C=CC1(N)C=C2   barrier 149 ± 4 kJ/mol  ([4+2] cycloaddition)
  C[S+]1[CH-]C(O)C2C(N)=CC=CC2O1   barrier 206 ± 4 kJ/mol  ([4+2] cycloaddition)
  C[S+]1[CH-]C(O)C2C=CC(N)=CC2O1   barrier 230 ± 4 kJ/mol  ([4+2] cycloaddition)


Reactions of Br.CS(=O)(=O)/C=C/O
  CS(=O)(=O)CC(O)Br   barrier 124 ± 2 kJ/mol  (addition)
  CS(=O)O.O/C=C/Br   barrier 253 ± 3 kJ/mol


Reactions of C/C=C\O.O=CO
  CCC(O)OC=O   barrier 107 ± 1 kJ/mol  (addition)
  CC(CO)OC=O   barrier 165 ± 1 kJ/mol  (addition)
  C=CC(O)C(O)O   barrier 192 ± 1 kJ/mol  (addition)


Reactions of C=CC(=C)OC.O/C=C/C1CC1
  C=C(OC)[C@@H](C)[C@H](C=O)C1CC1   barrier 112 ± 2 kJ/mol  (addition)
  C=C(OC)[C@@H](C)[C@H](O)C=C1CC1   barrier 179 ± 2 kJ/mol  (addition)


Reactions of NC(=O)/C=C/O.NN
  C=CO.NNC(N)=O   barrier 304 ± 2 kJ/mol


Reactions of CC1=CC[C@@H](C)[C@@H]1N
  CC1=CCC(C)=C1.N   barrier 306 ± 2 kJ/mol  (loss of ammonia)
  C[C@@H]1C[C@H]2[C@@H](C)[C@@]12N   barrier 312 ± 9 kJ/mol
  C[C@@H]1CC[C@@]2(C)N[C@@H]12   barrier 323 ± 2 kJ/mol
  C/C(=C/N)[C@@H]1C[C@H]1C   barrier 330 ± 9 kJ/mol  ([1,3] shift of a group)
  C[C@@]12CC[C@]1(C)[C@@H]2N   barrier 378 ± 2 kJ/mol
  CCC/C=C(/C)C=N   barrier 417 ± 2 kJ/mol


Reactions of C=C/C=C\O.c1ccncc1
  O/C=C\[C@@H]1C[C@@H]2C=C[C@H]1C=N2   barrier 125 ± 4 kJ/mol  ([4+2] cycloaddition)
  O/C=C\[C@@H]1C[C@@H]2C=C[C@H]1N=C2   barrier 128 ± 3 kJ/mol  ([4+2] cycloaddition)
  C=C[C@@H]1[C@H]2C=C[C@H](N=C2)[C@@H]1O   barrier 151 ± 3 kJ/mol  ([4+2] cycloaddition)
  O[C@@H]1C=CC[C@@H]2C=NC=C[C@H]12   barrier 175 ± 3 kJ/mol  ([4+2] cycloaddition)
  O[C@@H]1C=CC[C@@H]2C=CN=C[C@H]12   barrier 176 ± 3 kJ/mol  ([4+2] cycloaddition)
  C=C[C@@H](C=O)[C@@H]1C=NC=CC1   barrier 189 ± 3 kJ/mol  (addition)
  C/C=C\C(O)c1ccncc1   barrier 210 ± 9 kJ/mol  (addition)


Reactions of C=C/C=C/O.C=CC=C
  C=C[C@@H]1CCC=C[C@@H]1O   barrier 89 ± 2 kJ/mol  ([4+2] cycloaddition)


Reactions of C=NC(O)C=C=O
  C#COC/N=C/O   barrier 192 ± 2 kJ/mol  ([3,3] sigmatropic shift)
  C#N.O=C/C=C/O   barrier 208 ± 2 kJ/mol  (loss of hydrogen cyanide)
  C=C=O.C=NC=O   barrier 239 ± 2 kJ/mol  (loss of ketene)
  O=C1C=NC(O)C1   barrier 250 ± 2 kJ/mol
  C=NC1CC(=O)O1   barrier 276 ± 2 kJ/mol


Reactions of CO.N/C=C\O.O
  CO.N=CCO.O   barrier 104 ± 2 kJ/mol


Reactions of C=C(OF)C(=O)CCN
  NCCC(=O)C(=O)CF   barrier 77 ± 9 kJ/mol  ([1,3] shift of a group)
  NCCC1(F)OCC1=O   barrier 90 ± 9 kJ/mol
  C=C=O.NCCC(=O)F   barrier 125 ± 9 kJ/mol  (loss of ketene)
  C=C(F)OC(=O)CCN   barrier 180 ± 9 kJ/mol
  C=C(O)C(=C)OF.C=N   barrier 180 ± 3 kJ/mol